Calculated barriers for different R in [R]C1C=C(CC(C)=O)C1 (ring opening) (gas phase, no zero-point energy; lowest routes found; ±2 kJ/mol)

R = bromo: CC(=O)CC1=CC(Br)C1 → C=C(/C=C/Br)CC(C)=O

barrier relative to R = H, reaction energy (kJ/mol)
- isopropenyl  -25  -61
- bromo  -13  -30
- 2-oxopropyl  1  -35
- propynyl  -23  -50
- methylthio  -28  -48
- H  0  -43
(R = H: 153 kJ/mol)